Loss of ketene, calculated (electronic energies, gas phase; closed-shell steps only)

(barrier; kJ/mol)
CC(=O)C/C=C/C=N\S | C=C=O.C=CC/C=N\S | 303 ± 3
C#CO[C@@H](O)[C@@H](C)C1=NC1 | C/C(=C/O)C1=NC1.C=C=O | 122 ± 3
C=C(O)CC(F)=C=CCCl | C=C(F)/C=C\CCl.C=C=O | 155 ± 3
COC/N=C/C=C/CC(C)=O | C=C=O.C=CC/C=N/COC | 302 ± 3
CC(=O)O/C=C\C=N\S | C=C=O.O=CC/C=N/S | 273 ± 3
C=C(O)OC(C)(CC)CO | C=C=O.CCC(C)(O)CO | 190 ± 2
CC(=O)C(C#CSC#N)ON | C=C=O.N#CSC=C=CON | 259 ± 3
C=C/C=N/OC(C)=O | C=C=O.C=CCN=O | 336 ± 2
CC(=O)N/N=C/C=C/OC(C)=O | C=C=O.CC(=O)N/N=C/CC=O | 261 ± 4
CC(=O)O/C=C\C=N | C=C=O.N=CCC=O | 271 ± 2
C#CO[C@@H](O)[C@@H](C)C1=NC1 | C=C=O.CC(C=O)C1=NC1 | 87 ± 3
CC(=O)C(C=O)CO | C=C=O.O/C=C/CO | 242 ± 1